Calculated reaction energies (electronic energies, gas phase; machine-learned potential, ±2 kJ/mol)

Reactant: C/C=C1\C\C1=N/C
Product: C=CC(C)=C=NC
Reaction energy: -94 kJ/mol